Calculated reactions and barriers (electronic energies, gas phase; reactants and products apart; machine-learned potential, ±0.6 kcal/mol)

reactant: NC(C1=[CH:1]CC1)=[O:2].[SiH4:3]
product: NC(=C1CC[CH2:1]1)[O:2][SiH3:3]
bonds: broken Si3–H4; formed C1–H4, O2–Si3
barrier: 31.1 kcal/mol
reaction energy: -28.0 kcal/mol

reactant: N[C:1](C1=CCC1)=[O:2].[SiH4:3]
product: N[CH:1](C1=CCC1)[O:2][SiH3:3]
bonds: broken Si3–H4; formed C1–H4, O2–Si3
barrier: 35.5 kcal/mol
reaction energy: -23.5 kcal/mol

reactant: NC(C1=[CH:1]CC1)=[O:2].[SiH4:3]
product: N/C(=C1\CC[CH:1]1[SiH3:3])[OH:2]
bonds: broken Si3–H4; formed C1–Si3, O2–H4
barrier: 43.3 kcal/mol
reaction energy: -8.0 kcal/mol

reactant: O=C(C1=CCC1)[NH2:1].[SiH4:2]
product: O=C(C1=CCC1)[NH:1][SiH3:2].[H:3][H:4]
bonds: broken N1–H3, Si2–H4; formed N1–Si2, H3–H4
barrier: 53.4 kcal/mol
reaction energy: -8.9 kcal/mol

reactant: NC(C1=[CH:1]CC1)=[O:2].[SiH4:3]
product: N/C(=C1/CC[CH:1]1[SiH3:3])[OH:2]
bonds: broken Si3–H4; formed C1–Si3, O2–H4
barrier: 64.4 kcal/mol
reaction energy: -8.1 kcal/mol